Computed reactions and their energies (electronic energies, gas phase; reactants and products apart; closed-shell steps only; ±0.7 kcal/mol)

From C=C(C)NNC1CC1
  CC(C)=N.N=C1CC1   ΔE = -0.1 kcal/mol
  CC(=N)CCCC=N   ΔE = -41.3 kcal/mol
  CC(C)=NNC1CC1   ΔE = -10.3 kcal/mol

From C=C1CP1CS.CPC(C)O
  C[C@@H](O)P(C)[C@]1(C)CP1CS   ΔE = -37.8 kcal/mol
  CP[C@@H](C)OC[C@H]1CP1CS   ΔE = -22.8 kcal/mol
  CP[C@@H](C)O[C@@]1(C)CP1CS   ΔE = -23.9 kcal/mol